Calculated reactions and barriers (electronic energies, gas phase; products apart; closed-shell steps only; from a machine-learned potential)

reactant: C1[C:2]23C(C[S+:4]2[BH2-:1]3)[NH:3]1
product: C1[C@H:2]2[C@@H](C[S:4][BH2:1])[N:3]12
bonds: broken B1–C2, C2–S4, N3–H5; formed C2–N3, C2–H5
reaction energy: 21 ± 2 kJ/mol
barrier: 310 ± 2 kJ/mol


reactant: CC[C:3](N)([NH:2]C#[C:1]C)[NH2:4]
product: CC[C:3](N)=[NH:4].C[CH:1]=C=[NH:2]
bonds: broken N2–C3, N4–H5; formed C1–H5
reaction energy: 2 ± 3 kJ/mol
barrier: 115 ± 3 kJ/mol

reactant: CC#CN[C:1](CC)([NH2:2])[NH2:3]
product: CC#CN[C:1](CC)=[NH:2].[NH3:3]
bonds: broken C1–N3, N2–H4; formed N3–H4
reaction energy: 36 ± 3 kJ/mol
barrier: 235 ± 3 kJ/mol

reactant: CC#CN[C:1](N)([NH2:2])[CH2:3]C
product: CC#CN/[C:1](N)=[CH:3]/C.[NH3:2]
bonds: broken C1–N2, C3–H4; formed N2–H4
reaction energy: 75 ± 3 kJ/mol
barrier: 320 ± 3 kJ/mol


reactant: C=[C:1]=C(C=[CH2:2])OCF
product: C=[C:1]1C(OCF)=C[CH2:2]1
bonds: formed C1–C2
reaction energy: -29 ± 2 kJ/mol
barrier: 151 ± 2 kJ/mol

reactant: C=C[C:2](=C=[CH2:1])[O:3][CH2:4]F
product: C=C[C:2]#C[CH3:1].F[CH:4]=[O:3]
bonds: broken C2–O3, C4–H5; formed C1–H5
reaction energy: -34 ± 2 kJ/mol
barrier: 188 ± 2 kJ/mol

reactant: FCOC(=C=[CH2:1])C=[CH2:2]
product: FCO/C(C#[CH:1])=C/[CH3:2]
bonds: broken C1–H3; formed C2–H3
reaction energy: 4 ± 2 kJ/mol
barrier: 195 ± 2 kJ/mol

reactant: C=C=[C:1](C=[CH2:2])[O:3][CH2:4]F
product: C=C=[C:1]=C[CH3:2].F[CH:4]=[O:3]
bonds: broken C1–O3, C4–H5; formed C2–H5
reaction energy: 10 ± 2 kJ/mol
barrier: 225 ± 2 kJ/mol

reactant: C=CC(=[C:1]=C)[O:2][CH2:3]F
product: C=CC([C:1](=C)[CH2:3]F)=[O:2]
bonds: broken O2–C3; formed C1–C3
reaction energy: -121 ± 2 kJ/mol
barrier: 289 ± 2 kJ/mol

reactant: FCOC(=C=[CH2:1])C=[CH2:2]
product: FCO/C(C#[CH:1])=C\[CH3:2]
bonds: broken C1–H3; formed C2–H3
reaction energy: -11 ± 2 kJ/mol
barrier: 315 ± 2 kJ/mol


reactant: C[N:1]1C(Cl)=[C:3]2CC2[CH2:2]1
product: C/[N:1]=C(\Cl)[C@@:3]12C[C@@H]1[CH2:2]2
bonds: broken N1–C2; formed C2–C3
reaction energy: -73 ± 2 kJ/mol
barrier: 147 ± 2 kJ/mol

reactant: CN1CC2[CH2:1][C:2]2=[C:3]1Cl
product: CN1C[C@H]2[C@@H:1]3[C@H:2]2[C@:3]13Cl
bonds: broken C1–H4; formed C1–C3, C2–H4
reaction energy: -49 ± 2 kJ/mol
barrier: 202 ± 2 kJ/mol


reactant: C=C(/C(C)=C\C)/[N:1]=C/[OH:2]
product: C=C(/C(C)=C\C)[NH:1]C=[O:2]
bonds: broken O2–H3; formed N1–H3
reaction energy: -45 ± 3 kJ/mol
barrier: 142 ± 3 kJ/mol

reactant: C/C(=C/[CH3:2])C(/N=C/O)=[CH2:1]
product: C/C(C=[CH2:2])=C(\N=C\O)[CH3:1]
bonds: broken C2–H3; formed C1–H3
reaction energy: -7 ± 3 kJ/mol
barrier: 165 ± 3 kJ/mol

reactant: C/C(=C/[CH3:2])C(/N=C/O)=[CH2:1]
product: C/C(C=[CH2:2])=C(/N=C/O)[CH3:1]
bonds: broken C2–H3; formed C1–H3
reaction energy: -7 ± 3 kJ/mol
barrier: 266 ± 3 kJ/mol


reactant: CC(=C=C=C[PH2:2])C(C(N)F)=[CH2:1]
product: CC1=C(C(N)F)[CH2:1][PH2:2]=CC#C1
bonds: formed C1–P2
reaction energy: 87 ± 3 kJ/mol
barrier: 145 ± 3 kJ/mol

reactant: CC(C(C(N)F)=[CH2:1])=[C:2]=[C:3]=C[PH2:4]
product: CC1=C([C@H](N)F)[CH2:1][C:3]2=C[PH:4][C@@H:2]12
bonds: broken P4–H5; formed C1–C3, C2–P4, C2–H5
reaction energy: -123 ± 3 kJ/mol
barrier: 339 ± 9 kJ/mol


reactant: C[C@:1]12OC(=S)N[C@H:2]1[CH2:3][C:4]2=O
product: C[c:1]1oc(=S)[nH][cH:2]1.O=[C:4]=[CH2:3]
bonds: broken C1–C4, C2–C3
reaction energy: 64 ± 3 kJ/mol
barrier: 171 ± 3 kJ/mol

reactant: C[C@]12OC(=S)[NH:1][C@H:2]1[CH2:3]C2=O
product: CC1(OC(=S)[NH2:1])C(=O)[CH:3]=[CH:2]1
bonds: broken N1–C2, C3–H4; formed N1–H4
reaction energy: 55 ± 3 kJ/mol
barrier: 263 ± 3 kJ/mol

reactant: C[C@@]12C(=O)C[C@@H]1[NH:3][C:2](=S)[O:1]2
product: C[C@@]1([OH:1])C(=O)C[C@@H]1[N:3]=[C:2]=S
bonds: broken O1–C2, N3–H4; formed O1–H4
reaction energy: 34 ± 3 kJ/mol
barrier: 325 ± 3 kJ/mol

reactant: C[C@:1]12OC(=S)N[C@H]1[CH2:2][C:3]2=O
product: C[C@@H:1]1OC(=S)N[C@H]1[CH:2]=[C:3]=O
bonds: broken C1–C3, C2–H4; formed C1–H4
reaction energy: 1 ± 3 kJ/mol
barrier: 336 ± 3 kJ/mol

reactant: C[C@]12OC(=S)N[C@H]1[CH2:1]C2=[O:2]
product: C[C@]12OC(=S)N[C@H]1[CH:1]=C2[OH:2]
bonds: broken C1–H3; formed O2–H3
reaction energy: 41 ± 3 kJ/mol
barrier: 337 ± 3 kJ/mol


reactant: C=C[C@]1(N)C[Si@H](O)[O:1][C@H:2]1[OH:3]
product: C=CC(N)(C[SiH](O)[OH:1])[CH:2]=[O:3]
bonds: broken O1–C2, O3–H4; formed O1–H4
reaction energy: 5 ± 3 kJ/mol
barrier: 202 ± 3 kJ/mol